Computed reactions, easiest found (electronic energies, gas phase; relative to separate molecules; products apart, ions in contact; closed-shell steps only; from a machine-learned potential)

reaction, barrier, reaction energy (kJ/mol)
C[C@H](O)O[C@@H](O)C(C)(C)C>>CC(C)(C)C=O.CC(O)O,194 ± 2,54 ± 2
C[C@H](O)O[C@@H](O)C(C)(C)C>>CC(C)(C)C(O)O.CC=O,197 ± 2,57 ± 2
C[C@H](O)O[C@@H](O)C(C)(C)C>>C.CC(C)(C)C(O)OC=O,339 ± 2,-5 ± 2
C1=CCC=C1.N#CCO>>OCC1=N[C@H]2C=C[C@@H]1C2,98 ± 3,-34 ± 3
C1=CCC=C1.N#CCO>>OC=C=NC1C=CCC1,171 ± 3,53 ± 3
C1=CCC=C1.N#CCO>>N#CCOC1C=CCC1,182 ± 3,-55 ± 3
C1=CCC=C1.N#CCO>>N#C[C@H](O)[C@@H]1C=CCC1,185 ± 9,-95 ± 3
C1=CCC=C1.N#CCO>>OC/C=N/C1C=CC=C1,190 ± 3,-6 ± 3
C1=CCC=C1.N#CCO>>N#C[C@H](O)[C@H]1C=CCC1,194 ± 9,-101 ± 3
C1=CCC=C1.N#CCO>>OC=C=NC1CC=CC1,199 ± 3,53 ± 3
C1=CCC=C1.N#CCO>>N#CCOC1CC=CC1,213 ± 3,-54 ± 3
C=[N+](C)CCF>>C=C[N+](=C)C.F,279 ± 2,27 ± 2
C=[N+](C)CCF>>C[N+]1(C)CC1F,290 ± 2,62 ± 2
C=[N+](C)CCF>>C=[N+](C)C(C)F,300 ± 2,-11 ± 2
C=[N+](C)CCF>>C=CF.C=[NH+]C,319 ± 2,65 ± 2
C=[N+](C)CCF>>C[N+](C)=CCF,354 ± 2,3 ± 2
C=C/C=N/OC(C)=N>>C=CC#N.CC(N)=O,155 ± 2,-165 ± 2
CCC=C=C=C=NS>>S/N=C/C#CC1CC1,294 ± 2,-25 ± 2
C=C1CC12OCOC2=C=O>>C=C1CC(=O)C2=C1OCO2,91 ± 2,-237 ± 2